Calculated reaction energies (gas phase, electronic energies; reactants and products apart; closed-shell steps only; machine-learned potential, ±0.6 kcal/mol)

reaction, reaction energy (kcal/mol)
CNC.FCC1CC1>>C=CCCN(C)C.F  -12.8
CNC.FCC1CC1>>CNCCC1CC1.F  -12.3
CNC.FCC1CC1>>CN(C)[C@@H]1C[C@@H]1CF.[H][H]  +14.2
CC#CCF.CNC>>C=C=C(C)N(C)C.F  -11.9
CNC.C[Si](C)(C)CF>>CF.CN(C)[Si](C)(C)C  -16.5
CNC.C[Si](C)(C)CF>>C.C[NH+](C)[Si](C)(C)[CH-]F  +39.5
CNC.COCF>>CN(C)C.OCF  -3.3